Calculated reaction energies (gas phase, electronic energies; products apart; machine-learned potential, ±0.03 eV)

C=C(C=N)C(=C)C(O)O

| product | reaction energy (eV) |
|---|---|
| C=C(C=N)C(=C)C=O.O | +0.50 |
| C=C1C(=C)[C@H](O)O[C@H]1N | -0.21 |
| C=CC(=C)C=N.O=CO | +0.21 |